Loss of methylamine, calculated reaction energy (gas phase, no zero-point energy; products apart; closed-shell steps only; ±3 kJ/mol)

reaction energy in kJ/mol
- C/C=C/C(=O)OC(O)NC → C/C=C/C(=O)OC=O.CN: +73
- NCCCC(=O)NC/C=C/[SiH3] → C=CC(=O)NC/C=C/[SiH3].CN: +106
- CNC(C)C/C(C)=N/CCl → C/C=C/C(C)=N/CCl.CN: +70
- CC/C([SiH2]N)=C(/Cl)N(C)CN → C/C=C([SiH2]N)\C(Cl)=N\C.CN: +56
- CNP(C)CN → C/N=P/C.CN: +121
- CNC(C)C/C(C)=N/CCl → C=CC/C(C)=N/CCl.CN: +92
- CC(N)(CN)C(N)N → CC(=N)C(N)N.CN: +91
- C=COC(O)NC → C=COC=O.CN: +31
- CNC(C)CC(C)=O → C/C=C\C(C)=O.CN: +84